Calculated reactions, lowest barriers found (gas phase, no zero-point energy; products apart; closed-shell steps only; from a machine-learned potential)

Reactions of COC(=O)[C@@H]1CC[C@H]1CO
  CO[C@@]1(O)OC[C@@H]2CC[C@H]21   reaction energy 137 ± 2 kJ/mol   Ea = 244 ± 2 kJ/mol
  C=CC(=O)OC.C=CCO   reaction energy 103 ± 2 kJ/mol   Ea = 264 ± 9 kJ/mol
  CO/C(O)=C\CC/C=C\O   reaction energy 100 ± 2 kJ/mol   Ea = 280 ± 2 kJ/mol
  CO.O=C=C1CCC1CO   reaction energy 195 ± 2 kJ/mol   Ea = 341 ± 2 kJ/mol
  C=O.COC(=O)C1CCC1   reaction energy 94 ± 2 kJ/mol   Ea = 398 ± 2 kJ/mol


Reactions of CC(=O)O[C@@H]1CC[C@H]1S
  C[C@]1(O)O[C@@H]2CC[C@H]2S1   reaction energy 120 ± 3 kJ/mol   Ea = 221 ± 3 kJ/mol
  CC(=O)O.SC1=CCC1   reaction energy 80 ± 3 kJ/mol   Ea = 226 ± 3 kJ/mol
  CC(=O)OCCCC=S   reaction energy -6 ± 3 kJ/mol   Ea = 287 ± 3 kJ/mol
  CCC(C=S)OC(C)=O   reaction energy -12 ± 3 kJ/mol   Ea = 289 ± 3 kJ/mol
  C=C(O)O[C@@H]1CC[C@H]1S   reaction energy 116 ± 3 kJ/mol   Ea = 316 ± 3 kJ/mol
  CC(=O)OC1=CCC1.S   reaction energy 108 ± 3 kJ/mol   Ea = 318 ± 9 kJ/mol
  C=C=O.O[C@@H]1CC[C@H]1S   reaction energy 166 ± 3 kJ/mol   Ea = 322 ± 3 kJ/mol
  CC(=O)OC1C=CC1.S   reaction energy 115 ± 3 kJ/mol   Ea = 334 ± 9 kJ/mol


Reactions of C=C[C@@H]1CC[C@H]1C(C)(C)C
  C=CC(C)(C)C.C=CC=C   reaction energy 80 ± 2 kJ/mol   Ea = 250 ± 9 kJ/mol


Reactions of CCOC(C)(CO)C(Cl)=C=O
  CCO[C@@]1(C)COC(=O)[C@@H]1Cl   reaction energy -140 ± 3 kJ/mol   Ea = 198 ± 3 kJ/mol
  C/C(CO)=C(/Cl)C=O.CC=O   reaction energy 7 ± 3 kJ/mol   Ea = 205 ± 3 kJ/mol
  C[C@@]1(CO)OCCC(=O)[C@@H]1Cl   reaction energy -117 ± 3 kJ/mol   Ea = 258 ± 3 kJ/mol
  C[C@@]1(CO)OCC[C@]1(Cl)C=O   reaction energy -91 ± 3 kJ/mol   Ea = 267 ± 3 kJ/mol
  C=C(CO)OCC.OC#CCl   reaction energy 238 ± 3 kJ/mol   Ea = 269 ± 3 kJ/mol
  C=C.CC(O)(CO)C(Cl)=C=O   reaction energy 72 ± 3 kJ/mol   Ea = 298 ± 3 kJ/mol
  C=C(CO)C(Cl)=C=O.CCO   reaction energy 73 ± 3 kJ/mol   Ea = 302 ± 3 kJ/mol


Reactions of O=C(O)C[C@@H]1CC[C@H]1Cl
  Cl.O=C(O)CC1=CCC1   reaction energy 100 ± 3 kJ/mol   Ea = 260 ± 3 kJ/mol
  Cl.O=C(O)CC1C=CC1   reaction energy 105 ± 3 kJ/mol   Ea = 266 ± 3 kJ/mol
  OC(O)=C[C@@H]1CC[C@H]1Cl   reaction energy 100 ± 3 kJ/mol   Ea = 313 ± 3 kJ/mol
  O.O=C=C[C@@H]1CC[C@H]1Cl   reaction energy 158 ± 3 kJ/mol   Ea = 328 ± 3 kJ/mol
  C[C@@H]1CC[C@H]1Cl.O=C=O   reaction energy -21 ± 3 kJ/mol   Ea = 329 ± 3 kJ/mol
  O=C(O)/C=C\CCCCl   reaction energy -6 ± 3 kJ/mol   Ea = 362 ± 3 kJ/mol
  OC1(O)C[C@@H]2C[C@H]1[C@H]2Cl   reaction energy 75 ± 3 kJ/mol   Ea = 380 ± 3 kJ/mol


Reactions of NN1SCCC1=S
  N/N=C1/CCSS1   reaction energy -41 ± 2 kJ/mol   Ea = 162 ± 9 kJ/mol
  NN1SCC=C1S   reaction energy 72 ± 2 kJ/mol   Ea = 270 ± 2 kJ/mol
  N=NSCC[C]S   reaction energy 301 ± 2 kJ/mol   Ea = 373 ± 2 kJ/mol


Reactions of C=C/C(N)=C(/N=C)C(=O)O
  C=NC1=C(O)OCC=C1N   reaction energy 60 ± 3 kJ/mol   Ea = 118 ± 3 kJ/mol
  C=C/C(N)=C1/NCOC1=O   reaction energy -26 ± 3 kJ/mol   Ea = 163 ± 3 kJ/mol
  C=NC(=C=O)/C(N)=C\CO   reaction energy 146 ± 3 kJ/mol   Ea = 187 ± 3 kJ/mol
  C=C/C(N)=C/N=C.O=C=O   reaction energy -25 ± 3 kJ/mol   Ea = 214 ± 3 kJ/mol
  C=CC(=N)/C(=N\C)C(=O)O   reaction energy 43 ± 3 kJ/mol   Ea = 215 ± 3 kJ/mol
  C=NC1=C(N)C(C)OC1=O   reaction energy -62 ± 3 kJ/mol   Ea = 244 ± 3 kJ/mol
  C=NC1=C(O)O[C@@H]2C[C@]12N   reaction energy 132 ± 3 kJ/mol   Ea = 267 ± 3 kJ/mol
  N[C@@]12[C@H]3CCN1[C@]32C(=O)O   reaction energy 112 ± 3 kJ/mol   Ea = 301 ± 3 kJ/mol


Reactions of C[Si@@H]1SCC[C@@]1(N)C=S
  C[Si@@H]1SCC[C@@]1([NH3+])[C-]=S   reaction energy 260 ± 3 kJ/mol   Ea = 267 ± 3 kJ/mol
  C[SiH]1SCC=C1C=S.N   reaction energy 37 ± 3 kJ/mol   Ea = 276 ± 3 kJ/mol
  C=C[C@@](N)(C=S)[Si@H](C)S   reaction energy 66 ± 3 kJ/mol   Ea = 312 ± 3 kJ/mol
  C=[SiH]C(N)(C=S)CCS   reaction energy 283 ± 3 kJ/mol   Ea = 332 ± 3 kJ/mol